Calculated reactions (gas phase, electronic energies; reactants and products apart)

C1=[N:1]OC[CH2:2]1.O=C1CC1[N:3]=[S:4]>>O=C1CC1[NH:3][S:4][N:1]1C=[CH:2]CO1
broken C2–H5; formed N1–S4, H5–N3
ΔE = -0.67 ± 0.09 eV   activation energy 0.83 ± 0.09 eV

C#CC/[N:1]=C(\C#C)[O:2][CH2:3][OH:4]>>C#CC[NH:1]C(C#C)=[O:2].[CH2:3]=[O:4]
broken O2–C3, O4–H5; formed N1–H5
ΔE = +0.22 ± 0.03 eV   activation energy 0.83 ± 0.03 eV

C#C[CH2:1]/N=C(\C#[CH:2])OCO>>C#C/[CH:1]=N\C(=C=[CH2:2])OCO
broken C1–H3; formed C2–H3
ΔE = +0.52 ± 0.03 eV   activation energy 1.88 ± 0.03 eV

C#CC/N=C(\C#C)[O:1][CH2:2][OH:3]>>C#CC/N=C(\C#C)[OH:1].[CH2:2]=[O:3]
broken O1–C2, O3–H4; formed O1–H4
ΔE = +0.75 ± 0.03 eV   activation energy 2.46 ± 0.03 eV

C#CC/N=C(/OC[OH:3])[C:1]#[CH:2]>>C#CC/N=C1/OC[O:3][C:1]1=[CH2:2]
broken O3–H4; formed C1–O3, C2–H4
ΔE = -0.89 ± 0.03 eV   activation energy 2.91 ± 0.03 eV

C=C1[C@H:1](Cl)[C@@:2]1(C)[OH:3]>>C=C([CH2:1]Cl)[C:2](C)=[O:3]
broken C1–C2, O3–H4; formed C1–H4
ΔE = -1.59 ± 0.02 eV   activation energy 1.20 ± 0.09 eV

C[C@:3]1([OH:4])C(=[CH2:1])[C@@H:2]1Cl>>C[C:3](/C([CH3:1])=[CH:2]\Cl)=[O:4]
broken C2–C3, O4–H5; formed C1–H5
ΔE = -1.53 ± 0.02 eV   activation energy 1.35 ± 0.09 eV

C[C@:3]1(O)C(=[CH2:1])[C@@H:2]1Cl>>C[C:3]1(O)/C(=[CH:2]/Cl)[CH2:1]1
broken C2–C3; formed C1–C3
ΔE = -0.09 ± 0.02 eV   activation energy 1.35 ± 0.09 eV

C=C1[C@H:1](Cl)[C@@:2]1(C)[OH:3]>>C=C1[C:1](Cl)=[C:2]1C.[OH2:3]
broken C1–H4, C2–O3; formed O3–H4
ΔE = +1.07 ± 0.02 eV   activation energy 3.00 ± 0.02 eV

C/C=C1\N[BH:1][CH:2]1[CH3:3]>>C/C=C(\N[BH2:1])[CH:2]=[CH2:3]
broken B1–C2, C3–H4; formed B1–H4
ΔE = +0.01 ± 0.02 eV   activation energy 1.97 ± 0.02 eV

C/C=[C:1]1\[NH:2][BH:3][CH:4]1C>>CC=[C:1]=[CH:4]C.[NH:2]=[BH:3]
broken C1–N2, B3–C4
ΔE = +1.51 ± 0.02 eV   activation energy 2.29 ± 0.02 eV

CC1/[C:2](=[CH:1]/C)N[BH:3]1>>C[C@H]1[C@:2]2([CH2:1]C)N[B:3]12
broken B3–H4; formed C1–H4, C2–B3
ΔE = +2.21 ± 0.02 eV   activation energy 2.85 ± 0.02 eV

CC1/C(=C/[CH3:1])N[BH:2]1>>CC1C(C=[CH2:1])=[NH+][BH2-:2]1
broken C1–H3; formed B2–H3
ΔE = +0.93 ± 0.02 eV   activation energy 3.26 ± 0.02 eV

C/C=C1\[NH:1][BH:2][CH:3]1C>>C/C=C(\[N:1]=[BH:2])[CH2:3]C
broken N1–H4, B2–C3; formed C3–H4
ΔE = -0.06 ± 0.02 eV   activation energy 3.44 ± 0.02 eV